Isomers by computed energy, kcal/mol (gas phase, no zero-point energy; best shapes found; ±0.5 kcal/mol)

| isomer | energy |
|---|---|
| C[C@H]1C[C@H](P)C1=O | 0 |
| C=C/C(=C/C)OP | 3 |
| CC1CC=C1OP | 11 |
| CC1CC/C1=[O+]\[PH-] | 39 |